Computed reactions, easiest found (electronic energies, gas phase; products apart; machine-learned potential)

reaction, barrier, reaction energy (kcal/mol)
C=CC(=C)N>>NC1=CCC1  44 ± 1  9 ± 1
C=CC(=C)N>>C=CC(C)=N  64 ± 1  -3 ± 1
C=CC(=C)N>>CC1CC1=N  71 ± 2  20 ± 1
C=CC(=C)N>>C=C=C(C)N  77 ± 1  16 ± 1
C=C/C=C\C(N)=O>>NC1=CC=CCO1  28 ± 1  11 ± 1
C=C/C=C\C(N)=O>>[O-]C1=CC=CC[NH2+]1  42 ± 1  22 ± 1
C=C/C=C\C(N)=O>>C=C/C=C\C(=N)O  45 ± 1  11 ± 1
C=C/C=C\C(N)=O>>NC(=O)C1C=CC1  46 ± 1  12 ± 1
C=C/C=C\C(N)=O>>NC1=C[C@@H]2C[C@@H]2O1  59 ± 1  25 ± 1
C=C/C=C\C(N)=O>>CC1C=CC(=O)N1  72 ± 1  -14 ± 1
C=C/C=C\C(N)=O>>CC1C=CC(=N)O1  75 ± 1  1 ± 1
C=C/C=C\C(N)=O>>N=C1C=CCCO1  81 ± 1  4 ± 1
C=CC(=C)CF>>FCC1=CCC1  45 ± 1  10 ± 1
C=CC(=C)CF>>C=C/C(C)=C\F  75 ± 1  -3 ± 1
C=CC(=C)CF>>C=CC1(F)CC1  78 ± 2  8 ± 1
C=CC(=C)CF>>FCC=C1CC1  90 ± 2  19 ± 1
C=CC(=C)CF>>C=C1C=CC1.F  91 ± 1  21 ± 1